Calculated reactions, lowest barriers found (gas phase, electronic energies; products apart; closed-shell steps only)

Start: C/C=C(\CCCl)C(C)CN
  C/C=C(\CC)CCCl.C=N   ΔE 23 ± 1 kcal/mol, activation energy 55 ± 1 kcal/mol


Start: C/C=C/C(C)(C#CSO)CC
  C/C=C/C(C)(CC)C(O)=C=S   ΔE -17 ± 1 kcal/mol, activation energy 55 ± 1 kcal/mol  ([1,3] shift of a group)
  C/C=C/C(C)=C=CSO.C=C   ΔE 21 ± 1 kcal/mol, activation energy 56 ± 1 kcal/mol  (loss of ethylene)
  C/C=C/C(C)(C=C=S=O)CC   ΔE -2 ± 1 kcal/mol, activation energy 58 ± 1 kcal/mol  ([1,4] hydrogen shift)
  CC[C@]1(C)C#CSO[C@@H](C)C1   ΔE 5 ± 1 kcal/mol, activation energy 62 ± 1 kcal/mol
  C#CC.CCC(C)=C=CSO   ΔE 33 ± 1 kcal/mol, activation energy 67 ± 1 kcal/mol
  C#CSO.C=C(/C=C/C)CC   ΔE 24 ± 1 kcal/mol, activation energy 93 ± 1 kcal/mol
  C[C@H]1CC[C@@](C)(C#CSO)C1   ΔE -16 ± 1 kcal/mol, activation energy 103 ± 1 kcal/mol


Start: CC(C)=C(Cl)C(C)N
  C=C(C)/C(Cl)=C/C.N   ΔE 13 ± 1 kcal/mol, activation energy 54 ± 1 kcal/mol  (loss of ammonia)
  CC(C)=C=C(C)N.Cl   ΔE 27 ± 1 kcal/mol, activation energy 67 ± 1 kcal/mol  (loss of hydrogen chloride)
  C=CC(Cl)=C(C)C.N   ΔE 14 ± 1 kcal/mol, activation energy 75 ± 1 kcal/mol  (loss of ammonia)
  CC(C)=CCl.CC=N   ΔE 19 ± 1 kcal/mol, activation energy 99 ± 1 kcal/mol


Start: C[C@]12CC[C@](C)(O1)P[C@@H](O)N2
  C[C@@]1(P)CC[C@](C)(/N=C/O)O1   ΔE 4 ± 1 kcal/mol, activation energy 50 ± 1 kcal/mol
  CC12CCC(C)(O1)[PH](O)=CN2   ΔE 13 ± 1 kcal/mol, activation energy 51 ± 1 kcal/mol  ([1,2] shift of a group)
  C[C@@]1(PC=O)CC[C@](C)(N)O1   ΔE 6 ± 1 kcal/mol, activation energy 51 ± 1 kcal/mol
  CC1=P[C@@H](O)N[C@](C)(O)CC1   ΔE 12 ± 1 kcal/mol, activation energy 51 ± 1 kcal/mol
  CC1=N[C@H](O)P[C@@](C)(O)CC1   ΔE 8 ± 1 kcal/mol, activation energy 56 ± 1 kcal/mol
  C=C1CC[C@@](C)(O)N[C@H](O)P1   ΔE 14 ± 1 kcal/mol, activation energy 75 ± 1 kcal/mol
  C[C@]12CC[C@](C)(O1)P=CN2.O   ΔE 4 ± 1 kcal/mol, activation energy 84 ± 1 kcal/mol  (loss of water)
  CC[C@]1(C)N[C@H](O)P=C(C)O1   ΔE 12 ± 1 kcal/mol, activation energy 87 ± 1 kcal/mol


Start: CCOC(N)(OC)SC
  CCOC(=N)OC.CS   ΔE 7 ± 1 kcal/mol, activation energy 33 ± 1 kcal/mol  (loss of methanethiol)
  CCOC(=N)SC.CO   ΔE 9 ± 1 kcal/mol, activation energy 47 ± 1 kcal/mol  (loss of methanol)
  CCO.COC(=N)SC   ΔE 9 ± 1 kcal/mol, activation energy 48 ± 1 kcal/mol  (loss of ethanol)
  C=C.COC(N)(O)SC   ΔE 18 ± 1 kcal/mol, activation energy 69 ± 1 kcal/mol  (loss of ethylene)
  CCOC(N)=O.CSC   ΔE -22 ± 1 kcal/mol, activation energy 71 ± 2 kcal/mol


Start: N[C@H]1COC(=O)[C@@](F)(Cl)C1
  O=C1N[C@@H](CO)C[C@]1(F)Cl   ΔE -9 ± 1 kcal/mol, activation energy 52 ± 1 kcal/mol
  C=C(N)CC(F)(Cl)C(=O)O   ΔE -1 ± 1 kcal/mol, activation energy 72 ± 1 kcal/mol
  N[C@H]1CO[C@](Cl)(C(=O)F)C1   ΔE -1 ± 1 kcal/mol, activation energy 72 ± 1 kcal/mol
  N[C@@H](C=O)C[C@](F)(Cl)C=O   ΔE 14 ± 1 kcal/mol, activation energy 73 ± 1 kcal/mol
  N=CCC(F)(Cl)C(=O)CO   ΔE 15 ± 1 kcal/mol, activation energy 102 ± 1 kcal/mol
  CC(F)(Cl)C(=O)OCC=N   ΔE 8 ± 1 kcal/mol, activation energy 106 ± 1 kcal/mol


Start: C[C@H]1[C@@H]2[C@H](N=N)[C@@]21O
  CC1CC=C1O.N#N   ΔE -76 ± 1 kcal/mol, activation energy 15 ± 1 kcal/mol  (loss of nitrogen)
  C[C@@H]1C(=O)[C@H]1/C=N/N   ΔE -21 ± 1 kcal/mol, activation energy 38 ± 1 kcal/mol
  C/C=C(O)\C=C/N=N   ΔE -36 ± 1 kcal/mol, activation energy 39 ± 1 kcal/mol
  CC1=CC1(O)/C=N\N   ΔE -6 ± 1 kcal/mol, activation energy 44 ± 1 kcal/mol
  C[C@H]1C[C@H](N=N)C1=O   ΔE -35 ± 1 kcal/mol, activation energy 72 ± 1 kcal/mol


Start: C=C(CCl)C(OC)[SiH2]C
  C=O.C[SiH2]/C=C(/C)CCl   ΔE 5 ± 1 kcal/mol, activation energy 47 ± 1 kcal/mol  (loss of formaldehyde)
  C=O.C[SiH2]/C=C(\C)CCl   ΔE 6 ± 1 kcal/mol, activation energy 48 ± 1 kcal/mol  (loss of formaldehyde)
  C=[SiH2].CO/C=C(/C)CCl   ΔE 46 ± 1 kcal/mol, activation energy 58 ± 1 kcal/mol
  C=C(C)[C@H](OC)[Si@H](C)Cl   ΔE -41 ± 1 kcal/mol, activation energy 65 ± 1 kcal/mol
  C=C(C)[C@H](OC)[Si@@H](C)Cl   ΔE -41 ± 1 kcal/mol, activation energy 68 ± 1 kcal/mol
  C=C(/C=[SiH]\C)CCl.CO   ΔE 30 ± 1 kcal/mol, activation energy 71 ± 1 kcal/mol  (loss of methanol)